Computed activation energies (gas phase, no zero-point energy; closed-shell steps only)

CNO[C@H]1CC[C@H](C)[C@@H]1C

| product | barrier (kcal/mol) | kind |
|---|---|---|
| CC1=CCCC1C.CNO | 73 ± 1 |  |
| C.CNO[C@H]1CC=C[C@@H]1C | 92 ± 2 | loss of methane |


C=C1C(=O)CC=C1C

| product | barrier (kcal/mol) | kind |
|---|---|---|
| C=C=C(C)C=C.[C-]#[O+] | 66 ± 1 | retro-[4+1] cycloaddition |
| C=C/C(C)=C1/CC1=O | 70 ± 1 | [1,5] shift of a group |
| C=C=C(C)/C=C\C=O | 72 ± 2 |  |
| CC1=C(C)C(=O)C=C1 | 80 ± 1 | [1,5] hydrogen shift |
| C=C1C(=C)[C@]2(O)C[C@H]12 | 94 ± 1 |  |


C#CN(SC)SC[SiH3]

| product | barrier (kcal/mol) | kind |
|---|---|---|
| C=C=NSC.[SiH3]C=S | 30 ± 1 |  |
| C=C=NSC[SiH3].C=S | 33 ± 1 |  |
| CSN=C=CSC[SiH3] | 37 ± 2 | [1,3] shift of a group |


CC[C@H]([C@H](O)Br)C(C)(C)O

| product | barrier (kcal/mol) | kind |
|---|---|---|
| Br.CCC(C=O)C(C)(C)O | 28 ± 1 | loss of hydrogen bromide |
| C=C(C)[C@H](CC)[C@H](O)Br.O | 64 ± 1 | loss of water |
| CCC(=C(C)C)C(O)Br.O | 70 ± 1 | loss of water |
| CC/C(=C\Br)C(C)(C)O.O | 79 ± 1 | loss of water |
| C.CC[C@@H](C(C)=O)[C@H](O)Br | 89 ± 1 | loss of methane |
| CC(C)=O.CCCC(O)Br | 91 ± 1 | loss of acetone |
| CCCC(C)(C)O.O=CBr | 93 ± 1 |  |